Loss of acetylene, calculated barrier (gas phase, electronic energies; closed-shell steps only; from a machine-learned potential)

barrier in kcal/mol
C=CCC#CC(N)=C=O | C#C.C=C=CC(N)=C=O | 70.9 ± 0.6
C=CCC(=O)CS | C#C.C=C(O)CS | 73.9 ± 0.5
C=CCS(C)(=O)=O | C#C.C=S(C)(=O)O | 101.6 ± 0.5
C#CCC/C=C/CCl | C#C.C=C/C=C/CCl | 108.9 ± 0.6
C=CCCC | C#C.CCC | 115.0 ± 0.2
C=CCCOC | C#C.CCOC | 115.4 ± 0.2